Loss of methanethiol, calculated barrier (gas phase, electronic energies; closed-shell steps only)

(barrier; kJ/mol)
CCC(N)(N)SC → CCC(=N)N.CS: 132 ± 2
CCOC(PC)SC → CCO/C=P\C.CS: 214 ± 2
CCC(=N)CS → CCC#N.CS: 349 ± 9
CSC(O)C(=O)Cl → CS.O=CC(=O)Cl: 214 ± 2
C[C@@H]1CC[Si@](F)(CS)NC1 → CC1CC=[Si](F)NC1.CS: 395 ± 3
C/C(=C\N)C(S)(CF)CS → C/C(=C\N)C(=S)CF.CS: 327 ± 3